Calculated relative energies of isomers, eV (gas phase, electronic energies; best shapes found)

BC1=CC=CCC1 < BC1=CCCC=C1 < BC1=C[C@@H]2C[C@@H]2C1 < B[C@@]12C=CC[C@@H]1C2 < BC1=CC[C@@H]2C[C@H]12 < B/C(C=C)=C/C=C < B1C2=CCCCC12
0.00, 0.05 ± 0.02, 0.51 ± 0.02, 0.52 ± 0.02, 0.54 ± 0.02, 0.87 ± 0.02, 1.31 ± 0.02

CC1CCC(=O)C1 < CC1C=C(O)CC1 < CCC(C)C=C=O
0.00, 0.51 ± 0.01, 0.96 ± 0.01

CC1=C(Br)C(S)OC1 < CC(Br)(C=C=S)CO < CC(O)(C#CS)CBr < CC(Br)(C#CS)CO < CC(=C=C(S)Br)CO < C/C(CO)=C(\Br)[C]S
0.00, 0.33 ± 0.02, 0.94 ± 0.02, 0.99 ± 0.02, 1.10 ± 0.02, 2.01 ± 0.02

CC1CCC(=O)C(=O)N1 < CC1CCC(=O)C(O)=N1 < C/C=N/C(=O)C(=O)CC < C/C=N\C(=O)C(=O)CC < C=CCCC(=O)C(=N)O < CC(=N)CCC(=O)C=O < CC1=[NH+]C([O-])=C(O)CC1
0.00, 0.35 ± 0.03, 0.89 ± 0.03, 0.91 ± 0.03, 1.03 ± 0.03, 1.15 ± 0.03, 1.61 ± 0.03

COC1(CCl)CC=NO1 < CC(CC(=O)CCl)N=O < COC(/C=C\N=O)CCl < COC1(CCl)C=C[N-][OH+]1
0.00, 0.42 ± 0.03, 1.51 ± 0.03, 2.27 ± 0.03

C[C@@H]1CCC(=O)C[C@@]1(C)S < C[C@@H]1CC=C(O)C[C@@]1(C)S < CCC/C=C(/O)CC(C)=S
0.00, 0.38 ± 0.03, 1.16 ± 0.03

O=NOC1COCO1 < O=[N+]([O-])C1COCO1 < O=CCOCON=O
0.00, 0.11 ± 0.02, 0.30 ± 0.03

NC1CC=C=C(F)C1=S < NC1CC#CC(F)=C1S < F[C@@]12[C-]=CC[C@@H]([NH2+]1)C2=S
0.00, 0.72 ± 0.03, 1.41 ± 0.03

CN/C(CC(C)=O)=[NH+]\[O-] < CNC(=N)C/C(C)=[O+]/[O-] < CN[C@@]12C[C@]1(C)OON2
0.00, 2.07 ± 0.03, 3.03 ± 0.03

C/C=C(/C#N)SN=C=N < CC1C(=S)C(=N)N1C#N < C=CC(=C=N)SN=C=N < CC1C(=C=N)SN1C#N
0.00, 0.07 ± 0.03, 0.98 ± 0.03, 1.34 ± 0.03